Isomers by computed energy, kcal/mol (electronic energies, gas phase; best shapes found; from a machine-learned potential, ±0.5 kcal/mol)

N=CC(Br)ON=O  0
O=[N+]([O-])/N=C/CBr  14
O=[N+]([O-])N/C=C/Br  16
[O-]/[N+](O)=N\C=C\Br  20